Computed reactions and barriers (electronic energies, gas phase; reactants and products apart; from a machine-learned potential, ±0.7 kcal/mol)

reactant: C[NH:2]C/N=C\[CH3:1]
product: C[NH2+:2]C[N-]C=[CH2:1]
bonds: broken C1–H3; formed N2–H3
barrier: 40 kcal/mol
reaction energy: 37 kcal/mol

reactant: C/[CH:1]=N\[CH2:2][NH:3][CH3:4]
product: C[CH2:1]N=[CH2:2].[NH:3]=[CH2:4]
bonds: broken C2–N3, C4–H5; formed C1–H5
barrier: 54 kcal/mol
reaction energy: 19 kcal/mol

reactant: C/C=[N:1]\[CH2:2][NH:3]C
product: CC=[NH:1].C[N:3]=[CH2:2]
bonds: broken N1–C2, N3–H4; formed N1–H4
barrier: 59 kcal/mol
reaction energy: 14 kcal/mol

reactant: CCC1=N[O:2][S:3]1.CC[PH:1]C
product: CCC1=N[O:2][PH:1](C)(CC)[S:3]1
bonds: broken O2–S3; formed P1–O2, P1–S3
barrier: 8 kcal/mol
reaction energy: -51 kcal/mol

reactant: CC1=C[NH:1][C:2](C)(C)[NH:3][S:4]1
product: CC(C=[NH:1])=[S:4].C[C:2](C)=[NH:3]
bonds: broken N1–C2, N3–S4
barrier: 42 kcal/mol
reaction energy: 20 kcal/mol

reactant: CC1=C[NH:1][C:2](C)(C)[NH:3]S1
product: C/C(=C/[N:1]=[C:2](C)C)S[NH2:3]
bonds: broken N1–H4, C2–N3; formed N3–H4
barrier: 57 kcal/mol
reaction energy: 11 kcal/mol

reactant: CC1=C[NH:1][C:2](C)(C)[NH:3]S1
product: C/C(=C/[NH2:1])S[N:3]=[C:2](C)C
bonds: broken N1–C2, N3–H4; formed N1–H4
barrier: 58 kcal/mol
reaction energy: 7 kcal/mol

reactant: CC1(C)NS[C:1](C)=[CH:2]N1
product: CC1(C)NS[CH:1](C)[C:2]N1
bonds: broken C2–H3; formed C1–H3
barrier: 66 kcal/mol
reaction energy: 35 kcal/mol

reactant: CC(N)([C:2](C)=[CH2:1])[C:3]#C[CH2:4]O
product: CC1(N)[C:2](C)([CH3:1])[C:3]1=C=[CH:4]O
bonds: broken C4–H5; formed C1–H5, C2–C3
barrier: 51 kcal/mol
reaction energy: 11 kcal/mol

reactant: C=C(C)[C:1](C)([NH2:2])[C:3]#CCO
product: C=C(C)[C:1](C)=[NH:2].OCC#[CH:3]
bonds: broken C1–C3, N2–H4; formed C3–H4
barrier: 66 kcal/mol
reaction energy: 15 kcal/mol

reactant: CC(N)(C#CC[OH:3])[C:2](C)=[CH2:1]
product: C[C@]1(N)C#CC[O:3][CH2:1][C@@H:2]1C
bonds: broken O3–H4; formed C1–O3, C2–H4
barrier: 80 kcal/mol
reaction energy: 10 kcal/mol